Calculated reactions, lowest barriers found (electronic energies, gas phase; reactants and products apart; closed-shell steps only; machine-learned potential)

Start: C=C1NCCOC1OC

| product | barrier (eV) | reaction energy (eV) |
|---|---|---|
| C=O.CC1=COCCN1 | 2.23 ± 0.03 | 0.53 ± 0.03 |
| CO/C=C(/C)NCC=O | 2.68 ± 0.03 | 0.23 ± 0.03 |
| COC1OCCN=C1C | 2.68 ± 0.03 | -0.33 ± 0.03 |
| CO/C=C(\C)NCC=O | 2.74 ± 0.03 | 0.26 ± 0.03 |
| COCC1=COCCN1 | 2.88 ± 0.03 | 0.14 ± 0.03 |
| COC1OC[CH-][NH+]=C1C | 3.41 ± 0.03 | 1.10 ± 0.03 |
| C=C1[NH2+]C[CH-]OC1OC | 3.47 ± 0.03 | 3.31 ± 0.03 |
| CC[C@@]12NCCO[C@@H]1O2 | 3.86 ± 0.03 | -0.12 ± 0.03 |
| C=C(NCC)C(=O)OC | 3.95 ± 0.09 | -1.01 ± 0.03 |

Start: C=C(C)/C(C)=C(/F)CN

| product | barrier (eV) | reaction energy (eV) |
|---|---|---|
| CC1=C(F)CNCC1C | 2.54 ± 0.03 | -0.58 ± 0.03 |
| CC1=C(C)[C@@H](F)[C@@H](N)C1 | 2.97 ± 0.03 | -0.90 ± 0.03 |
| C=C(C)C(C)=C=CN.F | 3.16 ± 0.03 | 0.88 ± 0.03 |
| C.C=C=C(C)/C(F)=C/N | 3.93 ± 0.03 | 1.19 ± 0.03 |
| C=C(C)/C(C)=C/F.C=N | 3.98 ± 0.03 | 0.97 ± 0.03 |

Start: CCOC(C)COP

| product | barrier (eV) | reaction energy (eV) |
|---|---|---|
| C=CCOP.CCO | 3.09 ± 0.02 | 0.86 ± 0.02 |
| C=C(C)OCC.OP | 3.10 ± 0.02 | 0.39 ± 0.02 |
| C=C.CC(O)COP | 3.12 ± 0.02 | 0.79 ± 0.02 |
| CCOC(C)C=O.P | 3.61 ± 0.03 | 0.88 ± 0.02 |
| CC.CC1COPO1 | 3.92 ± 0.09 | -0.89 ± 0.02 |
| CC=O.CCCOP | 3.94 ± 0.09 | 0.21 ± 0.02 |
| CC1CCCO1.OP | 3.99 ± 0.02 | -0.06 ± 0.02 |

Start: C[C@@](F)(C#N)[C@H](O)Cl

| product | barrier (eV) | reaction energy (eV) |
|---|---|---|
| CC(F)(C#N)C=O.Cl | 1.95 ± 0.02 | 0.58 ± 0.02 |

Start: C[C@@H]1NN=C1[C@]1(C)CN1

| product | barrier (eV) | reaction energy (eV) |
|---|---|---|
| C/C=C(/N=N)C1(C)CN1 | 1.38 ± 0.03 | 0.02 ± 0.03 |
| C=[NH+][C-](C)C1=NNC1C | 1.70 ± 0.03 | 0.43 ± 0.03 |
| C[C@@H]1NN=C1[C@@H](C)C=N | 2.29 ± 0.09 | -0.57 ± 0.03 |
| C/N=C(/C)C1=NNC1C | 2.92 ± 0.03 | -0.45 ± 0.03 |
| C[C@@H]1N=[NH+][C-]1[C@]1(C)CN1 | 2.99 ± 0.03 | 1.17 ± 0.03 |

Start: CO[C@@H](F)[C@H](Br)C=O

| product | barrier (eV) | reaction energy (eV) |
|---|---|---|
| CO[C@H](Br)[C@@H](F)C=O | 2.30 ± 0.02 | 0.26 ± 0.02 |
| CO/C=C(/Br)C=O.F | 2.33 ± 0.02 | 0.70 ± 0.02 |
| COC(F)/C=C\OBr | 2.64 ± 0.09 | 1.83 ± 0.02 |
| CO[C@@H](C=O)[C@@H](F)Br | 2.86 ± 0.03 | 0.46 ± 0.02 |
| COC(F)/C(Br)=C\O | 3.00 ± 0.02 | 0.30 ± 0.02 |
| C=O.CO/C(F)=C/Br | 3.34 ± 0.02 | 1.47 ± 0.02 |

Start: C=C(Cl)C(CSN)=C(C)C

| product | barrier (eV) | reaction energy (eV) |
|---|---|---|
| C=C(C)/C(CSN)=C(\C)Cl | 1.71 ± 0.03 | -0.05 ± 0.03 |
| CC1(C)CC(Cl)=C1CSN | 1.78 ± 0.03 | 0.12 ± 0.03 |
| C=C(Cl)C(=C)C(C)C.N=S | 2.13 ± 0.03 | 1.83 ± 0.09 |
| C#CC(CSN)=C(C)C.Cl | 2.72 ± 0.03 | 1.21 ± 0.03 |

Start: C/C=C/C(S)(CC)C(Cl)Cl

| product | barrier (eV) | reaction energy (eV) |
|---|---|---|
| CC[C@@H]1S[C@@]1(CC)C(Cl)Cl | 2.53 ± 0.03 | -0.24 ± 0.03 |
| C/C=C/C(=S)C(Cl)Cl.CC | 3.57 ± 0.03 | 0.77 ± 0.03 |

Start: CC(C)C(=C=CN)C(N)O

| product | barrier (eV) | reaction energy (eV) |
|---|---|---|
| CC(C)C(=C=CN)C=O.N | 1.88 ± 0.03 | 0.30 ± 0.03 |
| CC(C)C(=C=CN)C=N.O | 2.21 ± 0.03 | 0.49 ± 0.03 |
| CC(C)C=C=CN.NC=O | 3.12 ± 0.03 | 0.08 ± 0.03 |

Start: CCN(C)/C=N/C

| product | barrier (eV) | reaction energy (eV) |
|---|---|---|
| C/N=C/NC.C=C | 2.44 ± 0.02 | 0.95 ± 0.02 |
| C/N=C\NC.C=C | 2.75 ± 0.02 | 1.26 ± 0.02 |
| C/C=N\C.C=NC | 3.95 ± 0.02 | 1.26 ± 0.02 |

Start: COC(F)/C(O)=C/O

| product | barrier (eV) | reaction energy (eV) |
|---|---|---|
| CO/C=C(/O)C(O)F | 2.36 ± 0.02 | 0.26 ± 0.02 |
| C=O.OC/C(O)=C/F | 2.81 ± 0.02 | 1.00 ± 0.02 |
| COC(F)C(=O)C=O.[H][H] | 3.47 ± 0.02 | 1.27 ± 0.02 |
| CO/C(=C\O)C(O)F | 3.61 ± 0.03 | 0.08 ± 0.02 |

Start: C#CSSSC.ClCOBr

| product | barrier (eV) | reaction energy (eV) |
|---|---|---|
| CSS[S+](Br)/[C-]=C\OCCl | 1.19 ± 0.09 | -1.09 ± 0.03 |